Isomers, calculated energies in kcal/mol (electronic energies, gas phase; best shapes found)

| isomer | energy |
|---|---|
| O=c1cc(CCl)[nH]c(=O)[nH]1 | 0.0 |
| O=c1nc(O)cc(CCl)[nH]1 | 11.5 ± 0.7 |
| O=C1CC(CCl)=NC(=O)N1 | 15.3 ± 0.7 |
| O=c1cc(CCl)[nH]c(O)n1 | 17.3 ± 0.7 |
| O=C1NC(O)=C/C(=C/Cl)N1 | 20.5 ± 0.7 |
| O=C1C=C(CCl)N=C([O-])[NH2+]1 | 44.3 ± 0.7 |

| isomer | energy |
|---|---|
| C[C@@H]1OC[C@@]1(C)C=O | 0.0 |
| C=C/C(=C\OC)CO | 10.5 ± 0.3 |
| CO/C=C1/COC1C | 24.2 ± 0.3 |

| isomer | energy |
|---|---|
| CCC(C=O)SCCl | 0.0 |
| CCC(=S)C(O)CCl | 2.6 ± 0.6 |
| CC/C(=C/O)SCCl | 3.9 ± 0.6 |

| isomer | energy |
|---|---|
| O=Cc1cc(=O)[nH]c(=O)[nH]1 | 0.0 |
| O=Cc1cc(O)nc(=O)[nH]1 | 12.2 ± 0.7 |
| O=Cc1cc(=O)nc(O)[nH]1 | 16.5 ± 0.7 |
| O=CC1=CC(=O)[NH2+]C([O-])=N1 | 47.3 ± 0.7 |